Easiest reactions found, calculated (gas phase, electronic energies; relative to separate molecules; ±1 kcal/mol)

product, reaction energy, barrier (kcal/mol)

Start: c1c[nH]c(-c2cccs2)c1.c1ccoc1
C1=C[C@H]2[C@@H]3C=C[C@@H](O3)[C@@]2(c2ccc[nH]2)S1	8.7	34.4
C1=C[C@H]([C@H]2C=COC2)C(c2cccs2)=N1	9.1	45.2
C1=C[C@H]([C@@H]2C=COC2)C(c2cccs2)=N1	6.8	47.5
C1=CC(c2ccc[nH]2)(c2ccco2)SC1	-1.9	56.9
C1=COC(n2cccc2-c2cccs2)C1	-5.5	64.7

Start: FC(F)(F)c1ccc[nH]1.c1ccoc1
FC(F)(F)[C@]12C=C[C@H](N1)[C@@H]1C=CO[C@@H]12	9.1	34.2
FC(F)(F)C1=NC=C[C@H]1[C@H]1C=COC1	12.1	47.3
FC(F)(F)C1=C[C@H]([C@H]2C=COC2)C=N1	11.6	47.9
FC(F)(F)C1=C[C@H]([C@H]2CC=CO2)C=N1	9.6	50.9
FC(F)(F)c1cccn1C1C=CCO1	-1.9	51.4
FC(F)(F)c1cc(C2C=CCO2)c[nH]1	-3.7	58.1
FC(F)(F)[C@]1([C@@H]2CC=CO2)C=C=CN1	65.5	101.5